Calculated barriers (electronic energies, gas phase; relative to separate molecules; closed-shell steps only; from a machine-learned potential, ±2 kJ/mol)

product, barrier (kJ/mol)

Reactions of COCNO.CSC1CCS1
COC[NH+]([O-])CCC(S)SC	207

* * *

Reactions of CC(SCO)C(=O)S
CC(SCO)C(O)=S	133  ([1,3] hydrogen shift)
C[C@@H]1SCO[C@@]1(O)S	172
C=O.CC(S)C(=O)S	236  (loss of formaldehyde)
CC1SCOC1=O.S	237  (loss of hydrogen sulfide)
CC(=C=O)SCO.S	271  (loss of hydrogen sulfide)
CCSCO.O=C=S	295
C/C(SCO)=C(\O)S	304  ([1,3] hydrogen shift)